Calculated relative energies of isomers, eV (gas phase, electronic energies; best shapes found; ±0.019 eV)

| isomer | energy |
|---|---|
| N=C1CCOC1CS | 0.00 |
| NC1=C(CS)OCC1 | 0.18 |
| N[C@H]1CCO[C@@]12CS2 | 0.21 |
| NC1(C(=O)CS)CC1 | 0.26 |

| isomer | energy |
|---|---|
| C[C@H]1CC=C2CCC[C@]21O | 0.00 |
| C[C@H]1CC[C@@]2(C[C@H]2C)C1=O | 0.09 |
| C/C=C/C1=C(O)C(C)CC1 | 0.20 |
| C=CCC1=C(O)C(C)CC1 | 0.45 |
| CC1=C(O)[C@]2(CC1)C[C@@H]2C | 0.66 |
| CC1CCC(C2CC2)=C1O | 0.68 |